Loss of methane: 6 computed examples (gas phase, no zero-point energy; products apart; closed-shell steps only; from a machine-learned potential)

reaction energy in eV
CB(C)CS | C.C[B-]1=C[SH+]1 | 1.71 ± 0.02
C[C@H]1N=CC[C@]1(F)CN=O | C.O=NCC1(F)C=CN=C1 | 1.26 ± 0.03
COP(=O)(CNC(C)=O)OC | C.COP(=O)(CN=C=O)OC | 0.81 ± 0.03
CCCN[C@H](C)[C@H](C)OCS | C.CCC/N=C/C(C)OCS | 0.63 ± 0.03
COP(=O)(C[Si](C)(C)C)OC | C.COP(=O)(C=[Si](C)C)OC | 1.94 ± 0.03
C=C(CC)C(C)(O)CC | C.C=C(CC)C(=O)CC | 0.21 ± 0.02